Easiest calculated reactions found for C=C=COC(F)(F)F, by partner (electronic energies, gas phase; relative to the pair in contact; products in contact; from a machine-learned potential)

barrier and reaction energy in kcal/mol
cyanide → N#CC/[C-]=C/OC(F)(F)F   10 ± 1   -9 ± 1
cyanomethanide → N#CCC/[C-]=C/OC(F)(F)F   3 ± 1   -24 ± 1
acetylium → C#CC(OC(F)(F)F)C(C)=[OH+]   18 ± 1   -5 ± 1
bromide → [CH2-]/C(Br)=C\OC(F)(F)F   24 ± 1   +22 ± 1
nitronium → C=C=C[O+]([O-])C(F)(F)F.N#[O+]   37 ± 2   +32 ± 2